Substitution at oxygen: 5 computed examples (gas phase, electronic energies; reactants and products apart; closed-shell steps only; machine-learned potential, ±0.7 kcal/mol)

reaction energy in kcal/mol
C#[N+][O-].CS(=O)CC(=O)Cl>>C#N.CS(=O)(=O)CC(=O)Cl  -62.6
C#[N+][O-].CP(C)CC(=O)Cl>>C#N.CP(C)(=O)CC(=O)Cl  -82.4
CS.O=C(Cl)C[N+](=O)[O-]>>C[SH]=O.O=NCC(=O)Cl  16.6
C=[N+](C)[O-].CN(C)CC(=O)Cl>>C=NC.CN(C)C/C(Cl)=[O+]\[O-]  71.8
O=C(Cl)C[N+](=O)[O-].S>>O=NCC(=O)Cl.O=[SH2]  27.5